Dissociation: 6 computed examples (electronic energies, gas phase; products in contact; closed-shell steps only)

barrier, reaction energy in eV
- C[C@]1(NNS)C[C@H]1N → C[C@]1([NH+]=N)C[C@H]1N.[SH-]: 1.43 ± 0.03, 1.01 ± 0.02
- CN[C@H](Cl)[C@H](Cl)NC → CNC(Cl)/C=[NH+]/C.[Cl-]: 0.91 ± 0.02, 0.39 ± 0.02
- C[C@H]1C[C@H](O)N1CCl → C=[N+]1[C@@H](C)C[C@@H]1O.[Cl-]: 0.65 ± 0.02, 0.52 ± 0.02
- CC(=O)ON1CCN=N1 → C1CN=[N+]=N1.CC(=O)[O-]: 2.11 ± 0.09, 1.94 ± 0.09
- CCC(N=O)ON → CC/C=N\[O-].[NH2+]=O: 1.45 ± 0.02, 1.18 ± 0.02
- c1ccc(ON2CCN=N2)cc1 → C1CN=[N+]=N1.[O-]c1ccccc1: 1.33 ± 0.09, 1.13 ± 0.09